Calculated reaction path (gas phase, electronic energies; from a machine-learned potential, ±3 kJ/mol)

CCC(O)/C(Cl)=C(\F)C=O → CC[C@@H]1O[C@]1(Cl)/C(F)=C\O

Start (Å)
C 0.28 -0.64 2.06
C -0.83 0.14 1.37
C -0.31 1.12 0.34
O -1.40 1.91 -0.09
C 0.39 0.54 -0.88
Cl 1.29 1.75 -1.73
C 0.32 -0.69 -1.39
F -0.42 -1.63 -0.77
C 0.94 -1.26 -2.61
O 1.65 -0.67 -3.39
H 0.98 0.03 2.55
H -0.13 -1.31 2.82
H 0.84 -1.25 1.36
H -1.56 -0.53 0.92
H -1.36 0.75 2.10
H 0.44 1.75 0.83
H -1.07 2.59 -0.68
H 0.67 -2.32 -2.75

Saddle point (Å), 229 kJ/mol above the start
C -0.04 -0.38 2.38
C -0.83 0.14 1.19
C 0.02 1.02 0.30
O -0.63 1.47 -0.88
C 1.01 0.37 -0.60
Cl 2.21 1.39 -1.26
C 0.77 -0.87 -1.23
F 0.59 -1.97 -0.46
C 0.21 -0.82 -2.50
O -0.16 0.30 -2.97
H 0.37 0.44 2.98
H -0.68 -0.97 3.03
H 0.79 -1.01 2.06
H -1.23 -0.68 0.60
H -1.67 0.75 1.52
H 0.45 1.86 0.85
H -0.41 0.97 -1.96
H -0.05 -1.74 -3.03

Product (Å), 42 kJ/mol from the start
C -0.36 -0.52 2.21
C -0.90 0.31 1.04
C 0.18 1.17 0.46
O 0.02 1.61 -0.91
C 1.06 0.71 -0.62
Cl 2.68 1.39 -0.70
C 0.95 -0.61 -1.25
F 1.86 -1.51 -0.80
C 0.06 -1.00 -2.16
O -0.92 -0.25 -2.70
H 0.05 0.13 2.98
H -1.16 -1.11 2.65
H 0.42 -1.19 1.87
H -1.29 -0.34 0.26
H -1.72 0.95 1.37
H 0.59 1.94 1.10
H -0.90 0.62 -2.27
H 0.08 -2.02 -2.53

Changing bonds at start, saddle and product (Å; atoms numbered as listed): O4–H17 0.96, 1.22, 1.91; O4–C5 2.39, 1.99, 1.41; O10–H17 5.04, 1.23, 0.97


CC(=S)C1(C(N)=O)[C@H](C)[C@H]1C → CC1=C(C(N)=O)[C@H](C)[C@@H](C)S1 ([1,3] shift of a group)

Start (Å)
C -0.43 -2.17 1.22
C -0.21 -0.70 1.39
S 0.03 -0.01 2.84
C -0.19 0.07 0.10
C -1.48 0.03 -0.68
N -2.60 0.11 0.09
O -1.53 -0.06 -1.89
C 0.63 1.34 -0.04
C 0.11 2.52 -0.82
C 1.08 0.09 -0.72
C 2.32 -0.64 -0.27
H -1.33 -2.35 0.62
H 0.41 -2.59 0.67
H -0.52 -2.67 2.18
H -2.53 0.38 1.06
H -3.48 0.22 -0.38
H 1.16 1.58 0.87
H 0.95 3.15 -1.14
H -0.42 2.20 -1.71
H -0.55 3.13 -0.21
H 0.87 0.04 -1.79
H 3.20 -0.18 -0.72
H 2.31 -1.68 -0.57
H 2.44 -0.59 0.81

Saddle point (Å), 155 kJ/mol above the start
C -1.28 -1.72 1.61
C -0.36 -0.57 1.25
S 0.36 0.23 2.53
C -0.10 -0.26 -0.09
C -1.06 -0.41 -1.22
N -2.35 -0.78 -0.93
O -0.74 -0.17 -2.37
C 1.08 1.54 0.09
C 0.16 2.58 -0.43
C 1.27 0.26 -0.55
C 2.47 -0.55 -0.12
H -2.23 -1.36 2.00
H -1.46 -2.40 0.78
H -0.81 -2.27 2.43
H -2.71 -0.69 -0.00
H -2.99 -0.70 -1.70
H 1.67 1.79 0.95
H 0.76 3.45 -0.71
H -0.40 2.24 -1.29
H -0.52 2.91 0.36
H 1.16 0.32 -1.63
H 3.39 -0.06 -0.44
H 2.44 -1.54 -0.57
H 2.50 -0.66 0.97

Product (Å), -100 kJ/mol from the start
C -1.57 -1.46 1.60
C -0.57 -0.52 0.99
S 0.31 0.50 2.11
C -0.18 -0.36 -0.29
C -0.70 -1.05 -1.49
N -1.99 -1.52 -1.43
O -0.02 -1.21 -2.49
C 1.02 1.48 0.75
C 0.20 2.73 0.51
C 1.04 0.52 -0.46
C 2.31 -0.32 -0.51
H -2.49 -0.94 1.85
H -1.80 -2.29 0.93
H -1.17 -1.86 2.53
H -2.64 -1.08 -0.79
H -2.37 -1.82 -2.31
H 2.04 1.74 1.04
H 0.65 3.32 -0.30
H -0.81 2.47 0.22
H 0.16 3.35 1.40
H 0.96 1.11 -1.38
H 3.18 0.32 -0.64
H 2.26 -1.02 -1.33
H 2.43 -0.88 0.42

Bond lengths, start to saddle to product (Å; atoms in order): C4–C8 1.52, 2.17, 2.43; S3–C8 3.24, 2.87, 1.83